Lowest calculated barriers found (electronic energies, gas phase; reactants and products apart; closed-shell steps only; from a machine-learned potential)

From C/C=C1/CCC=C(N)C1Cl

| product | barrier (kJ/mol) | reaction energy (kJ/mol) |
|---|---|---|
| C/C=C1\C=C(N)C=CC1.Cl | 175 ± 3 | +57 ± 3 |
| C/C=C(\CCl)CCC=C=N | 495 ± 3 | +129 ± 3 |

From CO/C=N\C(C)CCBS

| product | barrier (kJ/mol) | reaction energy (kJ/mol) |
|---|---|---|
| C.C/C(CCBS)=N/C=O | 299 ± 3 | -13 ± 3 |

From CC/C=N\SC.O=NC1=CC1

| product | barrier (kJ/mol) | reaction energy (kJ/mol) |
|---|---|---|
| CC[C@@H]1ON=C2C[C@@H]2N1SC | 25 ± 3 | -182 ± 3 |
| CS/N=C\CCC1C/C1=N/O | 160 ± 3 | -243 ± 3 |

From C=C1OSC1=C.NCC#CCS

| product | barrier (kJ/mol) | reaction energy (kJ/mol) |
|---|---|---|
| NCC1=C(CS)C[C-]2[S+]3OC23C1 | 88 ± 4 | -245 ± 4 |
| CC12O[S+]1[C-]2CSCC#CCN | 112 ± 4 | -129 ± 4 |
| C[C-]1[S+]2OC12CSCC#CCN | 116 ± 9 | -117 ± 4 |
| C=C1OSC1(C)C(=C=CS)CN | 131 ± 4 | -125 ± 4 |
| C=C1OSC1CNCC#CCS | 182 ± 4 | -83 ± 4 |
| C=C1SOC1CSCC#CCN | 276 ± 4 | -93 ± 4 |

From NNSCS.OC1OC1=C=S

| product | barrier (kJ/mol) | reaction energy (kJ/mol) |
|---|---|---|
| OC1O/C1=C(/[S-])[NH2+]NSCS | -5 ± 3 | -73 ± 3 |

From CC1(C(N)=S)CC1=S

| product | barrier (kJ/mol) | reaction energy (kJ/mol) |
|---|---|---|
| CC1=C(N)SC(=S)C1 | 69 ± 2 | -110 ± 2 |
| CC1(C(=N)S)CC1=S | 167 ± 2 | +53 ± 2 |